[4+2] cycloaddition, calculated (gas phase, no zero-point energy; relative to separate molecules; ±0.8 kcal/mol)

barrier in kcal/mol
C#C/C(C)=C/N.CC(C)C(=O)S → CC1=C=CO[C@](S)(C(C)C)[C@H]1N: 44.0
C#CC=C=NC.CCNCC=O → CCNCC1OC=C=C/C1=N\C: 43.8
C=NC1=C(C)C1.SPC1=CC1 → C[C@]12CC1=NC[C@@H]1C[C@@]12PS: 13.0
C#C/C(C)=C/N.CC(C)C(=O)S → CC1=C=C[C@](S)(C(C)C)O[C@@H]1N: 25.1
BrC1C=CC1.C=C=NC=O → C=C1N=CO[C@H]2C[C@H](Br)[C@@H]12: 18.9
C=NC1=C(C)C1.SPC1=CC1 → C[C@]12CC1=NC[C@@]1(PS)C[C@H]12: 10.2